Calculated relative energies of isomers, eV (gas phase, no zero-point energy; best shapes found; from a machine-learned potential)

| isomer | energy |
|---|---|
| C/C=C/C(S)=C(C)C | 0.00 |
| CC1CC(=S)C1(C)C | 0.00 |
| CC(C)C(C)C=C=S | 0.21 ± 0.02 |
| CC1C=C(S)C1(C)C | 0.29 ± 0.02 |
| CC1(C)[C@H](S)[C@H]2C[C@H]21 | 0.72 ± 0.02 |

---

| isomer | energy |
|---|---|
| COC12N=CN(O1)SN2 | 0.00 |
| COC1(N=S)NC=NO1 | 0.12 ± 0.09 |
| COC12N=S3C(N1)N3O2 | 0.56 ± 0.09 |